Calculated reaction path (gas phase, electronic energies; machine-learned potential, ±0.03 eV)

C/C(=C\CN)OCCF → C=CF.CC(=O)CCN

Reactant (Å):
C 0.839 -0.391 1.499
C 0.025 -0.717 0.286
C -1.257 -0.415 0.065
C -2.185 0.296 0.994
N -2.744 1.473 0.323
O 0.656 -1.498 -0.665
C 1.905 -1.028 -1.135
C 1.790 0.258 -1.909
F 1.097 0.047 -3.087
H 1.643 0.310 1.272
H 0.227 0.055 2.275
H 1.295 -1.299 1.894
H -1.675 -0.724 -0.885
H -3.025 -0.363 1.228
H -1.691 0.527 1.941
H -2.011 2.146 0.140
H -3.425 1.927 0.916
H 2.616 -0.887 -0.315
H 2.284 -1.812 -1.785
H 2.784 0.631 -2.162
H 1.249 1.017 -1.342

Transition state (Å), 2.05 eV above it:
C 0.665 -0.904 1.923
C 0.098 -1.154 0.550
C -0.869 -0.318 -0.025
C -1.653 0.728 0.716
N -2.099 1.756 -0.224
O 0.715 -1.968 -0.208
C 1.887 -0.895 -1.453
C 1.175 0.268 -1.739
F 0.440 0.255 -2.898
H 1.466 -0.163 1.857
H -0.077 -0.538 2.628
H 1.097 -1.828 2.298
H -1.331 -0.689 -0.934
H -2.549 0.271 1.146
H -1.064 1.122 1.549
H -1.302 2.239 -0.618
H -2.658 2.451 0.253
H 2.709 -0.840 -0.758
H 1.851 -1.734 -2.127
H 1.644 1.233 -1.581
H 0.248 0.262 -0.810

Product (Å), at -0.15 eV:
C 0.414 -0.358 1.455
C -0.221 -0.945 0.220
C -1.246 -0.108 -0.506
C -2.303 0.517 0.395
N -3.275 1.230 -0.427
O 0.092 -2.045 -0.185
C 3.301 -1.121 -0.838
C 3.169 0.176 -1.053
F 1.955 0.752 -1.178
H 0.740 0.663 1.263
H -0.319 -0.323 2.263
H 1.256 -0.971 1.760
H -1.719 -0.724 -1.267
H -2.833 -0.271 0.932
H -1.820 1.152 1.145
H -2.821 1.986 -0.923
H -3.987 1.652 0.154
H 4.296 -1.525 -0.746
H 2.443 -1.772 -0.756
H 3.965 0.899 -1.145
H -0.693 0.691 -1.015

Changing bonds at start, saddle and product (Å; atoms numbered as listed): O6-C7 1.42, 2.02, 3.40; C8-H21 1.09, 1.31, 3.90; C3-H21 3.21, 1.48, 1.10